Calculated barriers (gas phase, electronic energies; relative to separate molecules; closed-shell steps only; machine-learned potential, ±0.02 eV)

**CC(Cl)c1ccc(N)cc1**
- C=Cc1ccc(N)cc1.Cl: Ea = 1.93 eV  (loss of hydrogen chloride)
- CC(Cl)C1=CCC(=N)C=C1: Ea = 3.49 eV  ([1,3] hydrogen shift)
- CC(Cl)C1=CCC(N)=C=C1: Ea = 4.54 eV


**C=C(N)N(C)CNC**
- C/N=C(/C)N.C=NC: Ea = 1.61 eV
- C=C([NH-])[NH+](C)CNC: Ea = 2.21 eV  ([1,3] hydrogen shift)
- CNCN(C)C(C)=N: Ea = 2.27 eV  ([1,3] hydrogen shift)
- C=C(N)NC.C=NC: Ea = 2.62 eV
- C=C(N)N(C)C.C=N: Ea = 3.31 eV


**CC(=C=C=S)SCO**
- C=O.CC(=S)C=C=S: Ea = 1.05 eV  (loss of formaldehyde)
- CC#CC=S.OC=S: Ea = 2.07 eV
- C=S.CC(O)=C=C=S: Ea = 2.70 eV
- CC1(C=C=S)OCS1: Ea = 2.76 eV


**BNC(=C)C.CC(C=S)CO**
- BNC(=C)C[C@H](S)[C@@H](C)CO: Ea = 0.73 eV  (addition)
- BN=C(C)CSCC(C)CO: Ea = 1.15 eV  (addition)
- BN[C@H](C)COC[C@H](C)C=S: Ea = 2.85 eV  (addition)


**ClCCc1cccs1**
- C=Cc1cccs1.Cl: Ea = 2.64 eV  (loss of hydrogen chloride)
- Cl[C@H]1C[C@@]12C=CCS2: Ea = 3.81 eV
- ClC/C=C1/C=CCS1: Ea = 4.17 eV  ([1,5] hydrogen shift)
- S/C=C\C=C=CCCl: Ea = 4.22 eV


**O=C(O)CCCl.[SiH4]**
- OC(CCCl)O[SiH3]: Ea = 1.84 eV  (addition)
- O=C(CCCl)O[SiH3].[H][H]: Ea = 2.05 eV
- O=CCCCl.O[SiH3]: Ea = 2.17 eV